[1,3] hydrogen shift, calculated (electronic energies, gas phase; closed-shell steps only; machine-learned potential, ±3 kJ/mol)

(barrier, reaction energy; kJ/mol)
CN1CNC1S>>CN1C[NH2+]C1[S-]  122  63
CC(=C=CC(Br)C=O)C#N>>C/C(C#N)=C\C=C(\Br)C=O  258  -71
C=C(CO)C(C)C(=N)O>>C=C(CO)C(C)C(N)=O  157  -53
C=C(O)C(CN)COC>>COCC(CN)C(C)=O  245  -48
CC1=NSC(C)CN1>>C=C1NCC(C)SN1  271  81
C=C(C)CC(=O)PC>>C=C(C)/C=C(\O)PC  282  36
CN(O)COC(N)=O>>CN(O)COC(=N)O  223  86
CC(=O)C(F)(CO)CO>>C=C(O)C(F)(CO)CO  299  55
CC(C)(S)C(O)CN>>CC(C)(S)[C-](O)C[NH3+]  318  288
N[C@]1(S)C[C@H](CS)C=N1>>N[C@]1([S-])C[C@H](CS)C=[NH+]1  138  77